Ring closure (ring of 6), calculated barrier (electronic energies, gas phase; ±3 kJ/mol)

barrier in kJ/mol
C#CCC(Br)C[O-] → BrC1C[C-]=COC1: 70
CC#CP1CC(=C=O)N1 → CC1=C=P2=[NH+]C(=C1[O-])C2: 92
C=C1OC/C1=C(\Cl)C=O → ClC1=COCC2=C1CO2: 159
C=C1OC/C1=C(\Br)C=N → BrC1=CNCC2=C1CO2: 167